Computed reactant, transition state and product (gas phase, electronic energies; ±2 kJ/mol)

CO[N+](=O)[O-].[NH2-] → C=O.N.O=N[O-] (loss of ammonia)

Reactant (Å):
C 0.21 -0.39 -0.12
O 0.48 0.24 1.17
N 1.34 -0.45 1.97
O 1.80 -1.50 1.57
O 1.55 0.08 3.04
H -0.23 -1.37 0.06
H 1.15 -0.50 -0.65
H -0.49 0.28 -0.66
N -1.64 1.04 -1.94
H -2.66 1.00 -1.97
H -1.41 1.72 -2.67

Transition state (Å), 16 kJ/mol above it:
C 0.18 -0.49 -0.29
O 0.39 0.21 0.96
N 1.25 -0.39 1.87
O 1.78 -1.44 1.58
O 1.39 0.24 2.90
H -0.21 -1.49 -0.06
H 1.15 -0.61 -0.78
H -0.67 0.25 -1.02
N -1.55 0.91 -1.87
H -2.43 1.11 -1.39
H -1.18 1.84 -2.10

Product (Å), at -313 kJ/mol:
C 0.44 -0.80 -0.25
O -0.34 -0.13 -0.89
N 2.08 -1.50 2.01
O 2.33 -2.49 1.27
O 2.64 -1.47 3.13
H 0.11 -1.59 0.44
H 1.53 -0.67 -0.30
H -1.73 1.38 -1.51
N -2.32 2.19 -1.66
H -2.93 2.23 -0.85
H -1.71 2.99 -1.59

Bond lengths, start to saddle to product (Å; atoms in order): C1–H8 1.11, 1.34, 3.32; O2–N3 1.37, 1.38, 4.02; H8–N9 1.88, 1.40, 1.02


CCC#C[SiH2]N → CCC=C=[SiH]N ([1,3] hydrogen shift)

Reactant (Å):
C -0.22 1.70 2.12
C 0.78 0.56 1.93
C 0.58 -0.14 0.66
C 0.39 -0.70 -0.40
Si 0.10 -1.55 -1.98
N -0.84 -0.52 -2.97
H -0.06 2.19 3.08
H -1.24 1.32 2.08
H -0.11 2.44 1.33
H 0.70 -0.16 2.74
H 1.80 0.95 1.96
H -0.52 -2.86 -1.66
H 1.37 -1.81 -2.68
H -0.99 -0.76 -3.93
H -1.64 -0.06 -2.58

Transition state (Å), 243 kJ/mol above it:
C -0.54 1.03 1.92
C 0.55 0.03 1.55
C 0.79 -0.00 0.06
C 1.29 0.80 -0.87
Si 0.58 -0.54 -1.81
N -0.82 -0.35 -2.72
H -0.66 1.08 3.00
H -1.49 0.75 1.48
H -0.27 2.02 1.55
H 0.30 -0.97 1.91
H 1.50 0.32 2.01
H 0.26 -1.18 -0.27
H 1.29 -1.74 -2.26
H -1.26 -1.11 -3.21
H -1.39 0.47 -2.67

Product (Å), at 106 kJ/mol:
C -0.79 0.69 1.78
C 0.56 0.01 1.92
C 1.09 -0.58 0.64
C 0.48 -0.58 -0.53
Si -0.25 -0.70 -2.03
N -0.08 0.41 -3.30
H -1.13 1.06 2.75
H -1.54 0.01 1.39
H -0.73 1.54 1.10
H 0.50 -0.80 2.65
H 1.30 0.71 2.31
H 2.08 -1.04 0.73
H -1.16 -1.77 -2.41
H -0.70 0.41 -4.08
H 0.48 1.24 -3.23

Changing bonds at start, saddle and product (Å; atoms numbered as listed): Si5–H12 1.48, 1.69, 3.62; C3–H12 3.74, 1.33, 1.09


CC(C#N)c1ccc(N)cc1 → CC(C#N)C1=CCC(=N)C=C1 (hydrogen shift)

Reactant (Å):
C -0.18 -1.57 -2.41
C -0.03 -1.85 -0.91
C -1.13 -2.70 -0.45
N -2.02 -3.36 -0.11
C 0.04 -0.57 -0.11
C 1.28 -0.02 0.22
C 1.38 1.19 0.89
C 0.22 1.88 1.26
N 0.32 3.13 1.89
C -1.02 1.34 0.94
C -1.11 0.13 0.26
H 0.65 -0.96 -2.75
H -0.20 -2.50 -2.98
H -1.11 -1.03 -2.60
H 0.89 -2.41 -0.75
H 2.19 -0.55 -0.05
H 2.35 1.59 1.14
H 1.16 3.26 2.42
H -0.50 3.38 2.42
H -1.92 1.86 1.22
H -2.08 -0.28 0.03

Transition state (Å), 340 kJ/mol above it:
C -0.19 -1.27 -2.43
C 0.02 -1.72 -0.98
C -1.04 -2.67 -0.60
N -1.89 -3.39 -0.33
C 0.08 -0.54 -0.03
C 1.28 -0.01 0.34
C 1.32 1.16 1.17
C 0.06 1.84 1.38
N 0.35 3.13 1.46
C -1.18 1.15 1.26
C -1.14 0.01 0.50
H 0.63 -0.61 -2.72
H -0.21 -2.12 -3.11
H -1.12 -0.72 -2.53
H 0.97 -2.26 -0.91
H 2.20 -0.52 0.07
H 1.95 1.10 2.06
H 1.59 2.58 1.14
H -0.29 3.76 1.94
H -2.11 1.56 1.62
H -2.07 -0.50 0.28

Product (Å), at 115 kJ/mol:
C -0.42 -1.28 -2.39
C 0.06 -1.68 -0.99
C -0.84 -2.69 -0.42
N -1.57 -3.48 0.01
C 0.14 -0.48 -0.07
C 1.32 0.00 0.34
C 1.43 1.20 1.24
C 0.16 2.00 1.39
N 0.24 3.20 1.81
C -1.10 1.32 1.04
C -1.10 0.17 0.35
H 0.29 -0.58 -2.82
H -0.49 -2.16 -3.03
H -1.40 -0.81 -2.35
H 1.05 -2.13 -1.06
H 2.24 -0.49 0.05
H 1.71 0.85 2.24
H 2.23 1.86 0.92
H -0.69 3.61 1.91
H -2.02 1.81 1.32
H -2.04 -0.30 0.08

Changing bonds at start, saddle and product (Å; atoms numbered as listed): N9–H18 1.01, 1.40, 2.56; C7–H18 2.59, 1.45, 1.09